Computed reactant, transition state and product (gas phase, no zero-point energy; ±0.6 kcal/mol)

CC1C=C(O)C1(Cl)Cl → C/C=C/C(O)=C(Cl)Cl (ring opening)

14
reactant, positions in Å
C -1.0 -0.8 1.4
C -0.0 0.2 0.8
C -0.6 1.1 -0.3
C 0.3 0.7 -1.3
O 0.5 1.0 -2.5
C 1.0 -0.3 -0.3
Cl 2.7 0.1 -0.0
Cl 0.9 -2.0 -0.8
H -1.5 -1.4 0.6
H -0.4 -1.6 1.9
H -1.7 -0.3 2.0
H 0.5 0.7 1.5
H -1.4 1.8 -0.3
H 1.2 0.4 -2.9

14
transition state, 36.4 kcal/mol above the reactant
C -1.3 -0.7 1.5
C -0.4 0.2 0.8
C -0.6 0.7 -0.5
C 0.6 0.6 -1.2
O 1.0 1.3 -2.2
C 1.4 -0.3 -0.5
Cl 3.1 -0.1 -0.4
Cl 1.0 -2.1 -0.6
H -2.3 -0.7 1.0
H -1.0 -1.7 1.4
H -1.5 -0.4 2.5
H 0.4 0.7 1.4
H -1.6 1.0 -1.0
H 1.8 1.0 -2.6

14
product, -3.2 kcal/mol relative to the reactant
C -2.1 -0.4 1.3
C -0.7 -0.3 0.8
C -0.3 0.3 -0.4
C 1.0 0.4 -0.9
O 1.2 1.6 -1.6
C 2.1 -0.4 -0.8
Cl 3.6 -0.1 -1.5
Cl 2.0 -2.0 -0.0
H -2.8 0.0 0.6
H -2.3 -1.4 1.4
H -2.2 0.1 2.2
H 0.1 -0.7 1.5
H -1.1 0.7 -1.0
H 2.1 1.6 -2.0

Bond lengths, start to saddle to product (Å; atoms in order): C2–C6 1.57, 2.21, 3.15


C=[N+](C)COc1ccccc1 → CN1C[O+]=C2C=CC=CC2C1 (ring closure (ring of 6))

23
reactant, positions in Å
C 0.4 0.1 -2.1
N 0.5 -1.0 -1.6
C 1.7 -1.9 -1.6
C -0.6 -1.6 -0.8
O -0.3 -1.4 0.6
C -0.4 -0.1 1.0
C 0.7 0.6 1.3
C 0.6 1.9 1.8
C -0.6 2.5 1.9
C -1.8 1.8 1.6
C -1.7 0.5 1.1
H 1.3 0.5 -2.6
H -0.5 0.7 -2.0
H 1.9 -2.2 -0.6
H 1.5 -2.7 -2.2
H 2.5 -1.3 -2.0
H -0.7 -2.6 -1.0
H -1.5 -1.0 -1.1
H 1.7 0.1 1.2
H 1.5 2.4 2.0
H -0.7 3.5 2.3
H -2.7 2.3 1.7
H -2.6 -0.1 0.9

23
transition state, 12.0 kcal/mol above the reactant
C 0.6 0.3 -1.1
N 0.6 -1.0 -1.4
C 1.8 -1.7 -1.3
C -0.6 -1.7 -1.0
O -0.7 -1.6 0.5
C -0.7 -0.3 0.9
C 0.6 0.5 0.7
C 0.6 1.8 1.1
C -0.6 2.5 1.4
C -1.8 1.7 1.5
C -1.8 0.4 1.2
H 1.5 0.9 -1.4
H -0.3 0.9 -1.4
H 2.1 -1.9 -0.2
H 1.8 -2.7 -1.8
H 2.6 -1.1 -1.7
H -0.5 -2.7 -1.2
H -1.5 -1.2 -1.4
H 1.5 -0.1 0.9
H 1.5 2.4 1.0
H -0.6 3.5 1.6
H -2.7 2.2 1.8
H -2.8 -0.2 1.3

23
product, 7.9 kcal/mol relative to the reactant
C 0.7 0.4 -1.3
N 0.7 -1.1 -1.5
C 1.9 -1.8 -1.0
C -0.5 -1.6 -1.4
O -1.2 -1.3 0.0
C -0.9 -0.2 0.6
C 0.3 0.6 0.2
C 0.3 2.0 0.7
C -0.6 2.5 1.6
C -1.6 1.6 2.0
C -1.8 0.3 1.6
H 1.7 0.8 -1.5
H -0.0 0.8 -1.9
H 1.9 -1.7 0.1
H 1.8 -2.8 -1.3
H 2.8 -1.3 -1.4
H -0.5 -2.7 -1.4
H -1.3 -1.2 -2.0
H 1.1 0.1 0.8
H 1.1 2.6 0.3
H -0.6 3.5 1.9
H -2.3 1.9 2.8
H -2.6 -0.3 1.9

Bond lengths, start to saddle to product (Å; atoms in order): C1–C7 3.43, 1.80, 1.55


CC1C=C(Br)P(F)C1=S → C/C(C=S)=C/C(Br)=P/F

14
reactant, positions in Å
C 0.5 -1.6 0.8
C 0.6 -0.2 0.4
C -0.5 0.7 0.9
C -1.3 1.2 -0.1
Br -2.8 2.3 0.3
P -0.9 0.7 -1.7
F -0.4 2.0 -2.4
C 0.7 0.0 -1.1
S 1.9 -0.4 -2.1
H 1.3 -2.2 0.4
H -0.5 -2.0 0.4
H 0.4 -1.7 1.9
H 1.6 0.2 0.8
H -0.7 0.8 2.0

14
transition state, 42.4 kcal/mol above the reactant
C 0.9 -1.5 1.0
C 0.2 -0.4 0.3
C -0.9 0.4 0.9
C -1.5 1.2 -0.0
Br -2.8 2.5 0.4
P -0.9 1.0 -1.7
F -0.1 2.4 -2.0
C 0.4 -0.1 -1.1
S 1.5 -1.0 -2.2
H 1.9 -1.5 0.7
H 0.4 -2.5 0.7
H 0.8 -1.4 2.1
H 1.1 0.5 -0.4
H -1.1 0.3 1.9

14
product, 14.6 kcal/mol relative to the reactant
C 0.7 -1.7 1.1
C 0.4 -0.5 0.3
C -0.7 0.3 0.6
C -1.3 1.4 -0.2
Br -1.8 2.8 0.8
P -1.5 1.2 -1.9
F -2.1 2.6 -2.3
C 1.3 -0.1 -0.8
S 2.5 -1.0 -1.4
H 1.7 -1.6 1.5
H 0.8 -2.6 0.5
H 0.0 -1.8 1.9
H 1.2 0.9 -1.2
H -1.3 -0.0 1.5

Bond lengths, start to saddle to product (Å; atoms in order): C2–H13 1.09, 1.51, 2.16; P6–C8 1.85, 1.86, 3.27; C8–H13 2.14, 1.20, 1.09